Easiest reactions found, calculated (electronic energies, gas phase; products apart; closed-shell steps only; from a machine-learned potential)

# COC1C=CCC1(C)C
- CC1(C)C=CC=C1.CO: Ea = 63.3 ± 0.4 kcal/mol, ΔE = +13.4 ± 0.4 kcal/mol
- CC1(C)C=C=CC1.CO: Ea = 87.9 ± 0.4 kcal/mol, ΔE = +77.2 ± 2.0 kcal/mol


# C=C(COC)O/C=C\C
- C=C[C@@H]1O[C@@]1(C)COC: Ea = 50.0 ± 0.5 kcal/mol, ΔE = +2.8 ± 0.4 kcal/mol
- C=C=COC.CCC=O: Ea = 65.7 ± 0.4 kcal/mol, ΔE = +20.6 ± 0.4 kcal/mol
- C=CC=O.C=CCOC: Ea = 69.3 ± 0.4 kcal/mol, ΔE = +11.1 ± 0.4 kcal/mol